Easiest reactions found, calculated (gas phase, no zero-point energy; products apart; closed-shell steps only; ±0.5 kcal/mol)

reaction, barrier, reaction energy (kcal/mol)
O=C1CCC(=S)S1>>O=C=CCC(=S)S  60.2  +31.0
O=C1CCC(=S)S1>>O=C1CC=C(S)S1  61.1  +7.5
O=C1CCC(=S)S1>>O=C(S)CC=C=S  68.3  +29.3
O=C1CCC(=S)S1>>S=C1CCC(=S)O1  71.0  +13.7
O=C1CCC(=S)S1>>OC1=CCC(=S)S1  76.7  +17.4
C=NC(C)(C=O)C(=C)C>>C=C1CCNC1(C)C=O  63.0  -16.1
C=NC(C)(C=O)C(=C)C>>C/N=C(/C)C=O.C=C=C  71.0  +36.4
CC(=C=O)NSCF>>CC(=N)C=O.FC=S  34.4  -4.8
CC(=C=O)NSCF>>CC1=C(O)C(F)SN1  73.6  -21.5